Easiest reactions found, calculated (gas phase, electronic energies; reactants and products apart; closed-shell steps only)

COC(=O)/C=C/Cl.c1c[nH]cn1
- COC(=O)[C@@H]1[C@@H](Cl)[C@@H]2N=C[C@H]1N2: reaction energy -5.2 ± 0.8 kcal/mol, activation energy 23.2 ± 0.8 kcal/mol  ([4+2] cycloaddition)
- COC1=C[C@@H](Cl)[C@@H]2NC=N[C@@H]2O1: reaction energy +7.6 ± 0.8 kcal/mol, activation energy 34.7 ± 0.8 kcal/mol  ([4+2] cycloaddition)
- COC(O)(/C=C/Cl)n1ccnc1: reaction energy +5.9 ± 0.8 kcal/mol, activation energy 51.1 ± 0.8 kcal/mol  (addition)
- COC(=O)CC(Cl)n1ccnc1: reaction energy -19.6 ± 0.8 kcal/mol, activation energy 55.5 ± 0.8 kcal/mol  (addition)

BC.COC(=O)/C=C\S
- CBC(CS)C(=O)OC: reaction energy -30.5 ± 0.6 kcal/mol, activation energy -1.0 ± 0.6 kcal/mol  (addition)
- B[C@@H](C(=O)OC)[C@H](C)S: reaction energy -18.4 ± 0.6 kcal/mol, activation energy 18.7 ± 0.6 kcal/mol

COC(=O)/C=C/c1ccc(C)cc1.S
- COC(=O)CC(S)c1ccc(C)cc1: reaction energy -16.2 ± 1.0 kcal/mol, activation energy 44.8 ± 1.0 kcal/mol  (addition)
- COC(=O)C(S)Cc1ccc(C)cc1: reaction energy -14.1 ± 1.0 kcal/mol, activation energy 53.1 ± 1.1 kcal/mol  (addition)
- COC(=O)C(S)/C=C1\C=CC(C)=CC1: reaction energy +16.1 ± 1.0 kcal/mol, activation energy 62.2 ± 2.2 kcal/mol  (addition)
- COC(=O)/C=C/[C@@H]1C=CC(C)=C[C@H]1S: reaction energy +16.7 ± 1.0 kcal/mol, activation energy 63.7 ± 1.0 kcal/mol  (addition)

C=C(C(N)=O)N(C)SC
- C/N=C(/C)C(N)=O.C=S: reaction energy +17.4 ± 0.6 kcal/mol, activation energy 44.0 ± 0.7 kcal/mol
- C=C(C(=N)O)N(C)SC: reaction energy +12.1 ± 0.6 kcal/mol, activation energy 46.6 ± 0.6 kcal/mol  ([1,3] hydrogen shift)
- CS/[N+](C)=C(\C)C(=N)[O-]: reaction energy +29.0 ± 0.6 kcal/mol, activation energy 47.7 ± 0.6 kcal/mol  ([1,4] hydrogen shift)
- C=CN(C)SC.N=C=O: reaction energy +17.6 ± 0.6 kcal/mol, activation energy 78.9 ± 0.6 kcal/mol  (loss of isocyanic acid)

COC(=O)/C=C\CCO.P
- COC(=O)C(P)CCCO: reaction energy -24.1 ± 0.7 kcal/mol, activation energy 45.6 ± 0.7 kcal/mol  (addition)

CO.COC(=O)/C=C/SC
- CO/C(O)=C/C(OC)SC: reaction energy +7.6 ± 0.7 kcal/mol, activation energy 25.4 ± 0.7 kcal/mol  (addition)
- COC(=O)CC(OC)SC: reaction energy -15.8 ± 0.7 kcal/mol, activation energy 43.5 ± 0.7 kcal/mol  (addition)
- CO/C(O)=C/C(CO)SC: reaction energy +0.8 ± 0.7 kcal/mol, activation energy 61.2 ± 0.7 kcal/mol  (addition)
- COC(=O)[C@@H](O)[C@H](C)SC: reaction energy -25.5 ± 0.7 kcal/mol, activation energy 81.8 ± 0.7 kcal/mol

COC(=O)/C=C/P(C)C.P
- COC(=O)C(P)CP(C)C: reaction energy -23.8 ± 0.7 kcal/mol, activation energy 42.1 ± 2.1 kcal/mol  (addition)
- COC(O)(P)/C=C/P(C)C: reaction energy +8.1 ± 0.7 kcal/mol, activation energy 53.1 ± 2.1 kcal/mol  (addition)
- COP.CP(C)/C=C/C=O: reaction energy +8.9 ± 0.7 kcal/mol, activation energy 74.2 ± 0.8 kcal/mol

CC1=NC2(C)[BH2-][S+](C)C12O
- B/C(C)=N\C(C)=C(/O)SC: reaction energy -4.1 ± 0.7 kcal/mol, activation energy 16.8 ± 0.7 kcal/mol
- CC1=NC(C)=C(O)[S+](C)[BH2-]1: reaction energy -20.1 ± 0.7 kcal/mol, activation energy 29.4 ± 0.7 kcal/mol  (ring opening)
- C[SH+][BH2-]C1(C)N=C(C)C1=O: reaction energy -6.6 ± 0.7 kcal/mol, activation energy 30.0 ± 0.7 kcal/mol
- CC#N.CC1=C(O)[S+](C)[BH2-]1: reaction energy -4.4 ± 0.7 kcal/mol, activation energy 66.2 ± 0.7 kcal/mol  (retro-[2+2] cycloaddition)

COC(=O)/C=C/CN.P
- COC(=O)CC(P)CN: reaction energy -22.2 ± 0.6 kcal/mol, activation energy 42.7 ± 0.6 kcal/mol  (addition)

C1=CCC=C1.COC(=O)/C=C\SC
- COC(=O)[C@@H]1[C@H](SC)[C@H]2C=C[C@@H]1C2: reaction energy -24.2 ± 0.9 kcal/mol, activation energy 17.8 ± 0.9 kcal/mol  ([4+2] cycloaddition)
- COC(=O)[C@@H]1[C@H](SC)[C@@H]2C=C[C@H]1C2: reaction energy -23.2 ± 0.9 kcal/mol, activation energy 22.9 ± 0.9 kcal/mol  ([4+2] cycloaddition)
- COC(=O)CC(SC)C1C=CC=C1: reaction energy -20.4 ± 0.9 kcal/mol, activation energy 31.4 ± 0.9 kcal/mol  (addition)
- COC(=O)C(CSC)C1C=CC=C1: reaction energy -19.2 ± 0.9 kcal/mol, activation energy 33.8 ± 0.9 kcal/mol  (addition)
- COC(=O)[C@@H](CSC)[C@H]1C=C=CC1: reaction energy +45.9 ± 2.2 kcal/mol, activation energy 93.4 ± 2.2 kcal/mol  (addition)

C#C/C=C/C(=O)OC.C#N
- COC(=O)C1C=C=CC=N1: reaction energy +6.6 ± 0.7 kcal/mol, activation energy 33.2 ± 0.7 kcal/mol  ([4+2] cycloaddition)
- C#CC1C=C(OC)OC=N1: reaction energy +7.6 ± 0.7 kcal/mol, activation energy 40.1 ± 0.7 kcal/mol  ([4+2] cycloaddition)
- COC(=O)CC=C=CC#N: reaction energy -26.6 ± 0.7 kcal/mol, activation energy 44.8 ± 0.7 kcal/mol  (addition)
- C=C=CC(C#N)C(=O)OC: reaction energy -21.6 ± 0.7 kcal/mol, activation energy 50.9 ± 0.7 kcal/mol  (addition)
- C#CCC(C#N)C(=O)OC: reaction energy -22.2 ± 0.7 kcal/mol, activation energy 81.1 ± 0.7 kcal/mol  (addition)

C=C(Cl)CC=O
- C=C(Cl)/C=C/O: reaction energy +3.4 ± 0.4 kcal/mol, activation energy 64.8 ± 0.4 kcal/mol  ([1,3] hydrogen shift)
- O=C[C@@H]1C[C@@H]1Cl: reaction energy +7.2 ± 0.4 kcal/mol, activation energy 67.7 ± 0.4 kcal/mol
- C=C=C.O=CCl: reaction energy +30.6 ± 0.4 kcal/mol, activation energy 68.9 ± 0.4 kcal/mol
- C=C=CC=O.Cl: reaction energy +25.5 ± 0.4 kcal/mol, activation energy 68.9 ± 0.4 kcal/mol  (loss of hydrogen chloride)
- ClC1=CCOC1: reaction energy +3.3 ± 0.4 kcal/mol, activation energy 70.1 ± 2.0 kcal/mol
- C#CCC=O.Cl: reaction energy +31.0 ± 0.4 kcal/mol, activation energy 70.3 ± 0.4 kcal/mol  (loss of hydrogen chloride)
- C=C(Cl)/C=C\O: reaction energy +2.7 ± 0.4 kcal/mol, activation energy 70.5 ± 0.4 kcal/mol  ([1,3] hydrogen shift)